Computed reactions, easiest found (electronic energies, gas phase; reactants and products apart; closed-shell steps only)

From CBC.OCOC(F)(F)F
* CB(C)OC(F)(F)F.CO, ΔE = -1.86 ± 0.03 eV, barrier 1.45 ± 0.03 eV
* CB(C)C(O)OC(F)(F)F.[H][H], ΔE = +0.18 ± 0.03 eV, barrier 1.54 ± 0.03 eV

---

From CC#CCO.CCO
* C/C=C(\CO)OCC, ΔE = -1.37 ± 0.01 eV, barrier 2.12 ± 0.01 eV  (addition)
* CCO/C(C)=C/CO, ΔE = -1.38 ± 0.01 eV, barrier 2.23 ± 0.01 eV  (addition)

---

From CC(=O)CO.CCO
* CCOC(C)(O)CO, ΔE = -0.54 ± 0.01 eV, barrier 1.46 ± 0.01 eV  (addition)
* C[C@H](O)[C@](C)(O)CO, ΔE = -0.60 ± 0.01 eV, barrier 3.26 ± 0.01 eV  (addition)
* CC(O)(CO)CCO, ΔE = -0.50 ± 0.01 eV, barrier 3.32 ± 0.01 eV  (addition)

---

From CCO.O=C(O)CO
* CCOC(O)(O)CO, ΔE = -0.12 ± 0.01 eV, barrier 1.61 ± 0.02 eV  (addition)
* CCOC(=O)CO.O, ΔE = -0.20 ± 0.01 eV, barrier 1.83 ± 0.01 eV

---

From CCO.CO
* C.C=O.CO, ΔE = +0.70 ± 0.01 eV, barrier 2.95 ± 0.01 eV  (loss of methane)
* CCOC.O, ΔE = -0.22 ± 0.01 eV, barrier 3.11 ± 0.01 eV
* C.CC=O.O, ΔE = -0.29 ± 0.01 eV, barrier 3.79 ± 0.01 eV  (loss of methane)
* CCCO.O, ΔE = -0.62 ± 0.01 eV, barrier 4.34 ± 0.09 eV

---

From CCO.N#CCCO
* CCOC(=N)CCO, ΔE = -0.51 ± 0.02 eV, barrier 2.31 ± 0.02 eV  (addition)
* CC/N=C(\O)CCO, ΔE = -0.68 ± 0.02 eV, barrier 3.71 ± 0.02 eV
* CCO/N=C/CCO, ΔE = +1.20 ± 0.02 eV, barrier 3.79 ± 0.03 eV  (addition)
* CC(O)C(=N)CCO, ΔE = -0.41 ± 0.02 eV, barrier 3.88 ± 0.09 eV  (addition)